Lowest calculated barriers found (gas phase, electronic energies; relative to separate molecules; ±0.8 kcal/mol)

{"reactant": "CCC(C)(N)Cl.COC(O)N=S", "reactions_kcal_mol": [{"product": "CC[C@@](C)(Cl)NSN[C@@H](O)OC", "barrier": 20.6, "reaction_energy": -34.5, "type": "addition"}]}